Calculated relative energies of isomers, kcal/mol (gas phase, electronic energies; best shapes found; from a machine-learned potential, ±0.3 kcal/mol)

isomer,energy
CC(=O)OCCC=O,0.0
CC1(O)OCCC1=O,4.8
CC(=O)C(O)CC=O,8.6
CC(=O)C(=O)CCO,8.7
CC(=O)/C(O)=C/CO,12.2
C=C(O)C(=O)CCO,12.5
CC(=O)/C(O)=C\CO,17.7
CC(=O)C1(O)CCO1,20.8
CC1(O)O/C1=C/CO,45.4

isomer,energy
CN1OCNC1=S,0.0
CON(C)N=C=S,37.2
CON(C)C1=NS1,51.4